Lowest calculated barriers found (gas phase, no zero-point energy; reactants and products apart; machine-learned potential)

CP(C)(=O)/C=C/CCO

| product | barrier (kJ/mol) | reaction energy (kJ/mol) | kind |
|---|---|---|---|
| C=CCP(C)(C)=O.C=O | 189 ± 3 | 86 ± 3 | loss of formaldehyde |
| C=P(C)(O)/C=C/CCO | 252 ± 3 | 160 ± 3 | [1,3] hydrogen shift |
| CP(C)(O)=C=CCCO | 261 ± 3 | 204 ± 3 | [1,3] hydrogen shift |
| CP(C)(=O)C1CCCO1 | 329 ± 3 | -29 ± 3 |  |
| CP1(=O)CC1CCCO | 354 ± 9 | 84 ± 3 |  |
| C.C[P+]([O-])=C=CCCO | 428 ± 3 | 238 ± 3 | loss of methane |

* * *

CC/N=C1\CP1.CN/C(C)=N/O

| product | barrier (kJ/mol) | reaction energy (kJ/mol) | kind |
|---|---|---|---|
| CCNC1(O/N=C(\C)NC)CP1 | 152 ± 4 | -107 ± 4 | addition |